Loss of ethane: 10 computed examples (gas phase, electronic energies; products apart; closed-shell steps only; machine-learned potential, ±0.6 kcal/mol)

barrier, reaction energy in kcal/mol
- CCC(N)(N)C(C)N → CC.CC(N)C(=N)N: 90.9, 7.3
- C=CN(C=C)C(C)CC → C=CN(C=C)C=C.CC: 113.6, 20.1
- CCC(C)/C(P)=C(\C)OC → C=C(OC)/C(P)=C/C.CC: 76.5, 18.4
- CCC=C=C(C)N → C#CC(C)=N.CC: 85.4, 20.0
- CCP(C)C(C)O → CC.CC1OP1C: 83.7, 15.6
- CCC(S)/C=C\O → CC.O=C/C=C\S: 74.3, 11.9
- CCC(N)(C#CCl)CO → CC.N=C(C#CCl)CO: 103.1, 17.2
- CCC(O)=C=C(C)[SiH2]C → CC.C[SiH2]C(C)=C=C=O: 94.5, 19.2
- CCO[C@@H](O)O[C@@H](C)CC → CC.CCC(C)OC(=O)O: 93.9, -19.4
- C=C(Br)C(O)(CC)C(C)C → C=C(Br)C(=O)C(C)C.CC: 86.1, 7.9